Computed reactions and barriers (gas phase, electronic energies; relative to the pair in contact; products in contact; from a machine-learned potential, ±0.8 kcal/mol)

CC(=O)[O:2][C:1](=O)CB(O)O.[NH4+:3] → CC(=O)[OH:2].[NH3:3].[O+]#[C:1]CB(O)O (loss of ammonia): broken C1–O2, N3–H4; formed O2–H4; barrier 19.9 kcal/mol, reaction energy 16.8 kcal/mol

CC(=O)OC(=O)[CH2:1][B:2](O)O.[NH4+:3] → CC(=O)OC(=O)[CH3:1].O[B:2](O)[NH3+:3] (exchange): broken C1–B2, N3–H4; formed C1–H4, B2–N3; barrier 53.5 kcal/mol, reaction energy -26.7 kcal/mol